Loss of water, calculated (gas phase, no zero-point energy; products apart; closed-shell steps only)

(barrier, reaction energy; kcal/mol)
- C=C(N)C(O)(S)OC → C=C(N)C(=S)OC.O: 36.0 ± 0.6, -1.6 ± 0.6
- CC[Si@H](C)[C@@](C)(O)S → CC[SiH](C)C(C)=S.O: 39.8 ± 0.6, 9.5 ± 0.6
- C=CC(O)(O)CC → C=CC(=O)CC.O: 43.6 ± 0.3, 5.8 ± 0.3
- C=C=C(N)N(O)CO → C=C=C(N)/N=C\O.O: 54.8 ± 0.6, -35.4 ± 0.6
- CC(C)N(O)CC=N → CC(C)=NCC=N.O: 59.1 ± 0.6, -27.0 ± 0.6
- CCSC1(O)CN1 → CCSC1=NC1.O: 62.0 ± 0.5, 15.8 ± 0.5
- CC[C@H](O)[C@@](C)(CC)[C@H](C)O → C/C=C/[C@@](C)(CC)[C@H](C)O.O: 66.0 ± 0.5, 13.5 ± 0.4
- OC1=C(Cl)CC(O)C1 → O.OC1=C(Cl)CC=C1: 69.7 ± 0.6, 10.6 ± 0.6
- C[C@](O)(C=N)S[C@@](C)([SiH3])CO → C=C(C=N)SC(C)([SiH3])CO.O: 73.8 ± 0.8, 13.3 ± 0.8
- O[C@]12CC[C@H](C1)N[SiH2]C2 → C1=C2CCC1N[SiH2]C2.O: 80.6 ± 0.6, 46.7 ± 0.6